Calculated reactions (gas phase, no zero-point energy; machine-learned potential)

# C=C1CCCC1OCO

| product | barrier (kcal/mol) |
|---|---|
| CC1=CCCC1.O=CO | 42 ± 1 |
| C=C1CCCC1O.C=O | 48 ± 1 |
| C[C@]12CCC[C@H]1OCO2 | 54 ± 1 |
| C1C[C@H]2COCO[C@@H]2C1 | 74 ± 1 |
| C=CC/C(C)=C\OCO | 83 ± 2 |
| C=CC(OCO)C(=C)C | 85 ± 2 |